Calculated reaction energies (gas phase, electronic energies; from a machine-learned potential, ±0.6 kcal/mol)

reactant: CN1N[C@:1]12[C@@H:2]([Cl:3])[N:4]2O
product: CN1N[C:1]1(/[CH:2]=[N:4]/O)[Cl:3]
bonds: broken C1–N4, C2–Cl3; formed C1–Cl3
reaction energy: -32 kcal/mol